Lowest calculated barriers found (gas phase, electronic energies; products apart, ions in contact; closed-shell steps only)

CC(C)=C=COC/C=C\N
→ C=CC(N)C(C=O)=C(C)C: barrier 30.6 ± 0.7 kcal/mol   reaction energy -25.8 ± 0.7 kcal/mol  ([3,3] sigmatropic shift)

CB(C#C/N=C1/CN1)CN
→ CB(C=C=NC1=NC1)CN: barrier 36.8 ± 0.7 kcal/mol   reaction energy -7.4 ± 0.7 kcal/mol  ([1,5] hydrogen shift)
→ C=C1N=C=C(B(C)CN)N1: barrier 46.1 ± 0.8 kcal/mol   reaction energy -4.3 ± 2.1 kcal/mol  ([1,5] shift of a group)
→ CB1C=C(/N=C2/CN2)NC1: barrier 85.5 ± 0.7 kcal/mol   reaction energy -38.4 ± 0.7 kcal/mol

O=C(F)C1=NOCCO1
→ N=C(OCC=O)C(=O)F: barrier 60.5 ± 2.1 kcal/mol   reaction energy -29.7 ± 0.6 kcal/mol
→ C=C.O=NC(=O)C(=O)F: barrier 64.1 ± 2.1 kcal/mol   reaction energy 46.5 ± 2.1 kcal/mol  (retro-[4+2] cycloaddition)
→ CC1ON=C(C(=O)F)O1: barrier 67.2 ± 0.6 kcal/mol   reaction energy -8.4 ± 0.6 kcal/mol
→ C=CONC(=O)C(=O)F: barrier 77.3 ± 0.7 kcal/mol   reaction energy 5.3 ± 0.6 kcal/mol
→ C=COC(N=O)C(=O)F: barrier 89.3 ± 0.6 kcal/mol   reaction energy 31.4 ± 0.6 kcal/mol

CC1CCNC(=C=O)C1
→ C=CC(C)CC(=N)C=O: barrier 64.9 ± 0.6 kcal/mol   reaction energy 3.1 ± 0.7 kcal/mol
→ CC1C=CNCC1.[C-]#[O+]: barrier 70.6 ± 0.7 kcal/mol   reaction energy -8.6 ± 0.6 kcal/mol  (loss of carbon monoxide)
→ C=CC(C)CC(N)=C=O: barrier 77.6 ± 0.7 kcal/mol   reaction energy 15.3 ± 0.6 kcal/mol
→ C=NC(=C=O)CC(C)C: barrier 113.8 ± 0.6 kcal/mol   reaction energy 13.1 ± 0.7 kcal/mol

C=C(ON)C1(C)CC1=N
→ C/C(CC#N)=C(/C)ON: barrier 45.4 ± 2.1 kcal/mol   reaction energy -36.2 ± 0.6 kcal/mol
→ C=C1ONC(=N)C1(C)C: barrier 50.5 ± 0.7 kcal/mol   reaction energy -40.6 ± 0.6 kcal/mol
→ C=C(ON)C(=C)C(C)=N: barrier 52.5 ± 2.1 kcal/mol   reaction energy -19.6 ± 0.6 kcal/mol
→ C=C(ON)C(C)(C)C#N: barrier 75.9 ± 0.7 kcal/mol   reaction energy -36.8 ± 0.6 kcal/mol

CCN(CCN)/C(C=O)=C/O
→ C=CN.CCN/C(C=O)=C/O: barrier 73.5 ± 0.8 kcal/mol   reaction energy 13.9 ± 0.8 kcal/mol

CC(C)(C)C(C#N)[N+]#N
→ C.CC(C)=C(C#N)[N+]#N: barrier 70.2 ± 0.6 kcal/mol   reaction energy 12.2 ± 0.6 kcal/mol  (loss of methane)
→ CC(C)=CC#N.C[N+]#N: barrier 73.9 ± 0.6 kcal/mol   reaction energy -11.6 ± 0.6 kcal/mol

NCCOC(O)C(=O)O
→ NCCO.O=CC(=O)O: barrier 49.8 ± 0.6 kcal/mol   reaction energy 15.2 ± 0.6 kcal/mol
→ NCCOC1OC1(O)O: barrier 51.1 ± 0.6 kcal/mol   reaction energy 26.8 ± 0.6 kcal/mol
→ NCCOC=O.O.[C-]#[O+]: barrier 55.7 ± 0.6 kcal/mol   reaction energy 10.8 ± 0.6 kcal/mol
→ N[C@@H]1CO[C@H](O)C1(O)O: barrier 82.3 ± 0.6 kcal/mol   reaction energy 1.6 ± 0.6 kcal/mol
→ NCCOC(O)=C(O)O: barrier 85.8 ± 0.6 kcal/mol   reaction energy 29.1 ± 0.6 kcal/mol  ([1,3] hydrogen shift)
→ NCCOC(O)=C=O.O: barrier 90.9 ± 0.6 kcal/mol   reaction energy 54.4 ± 0.6 kcal/mol  (loss of water)

CNCOC(C)(N)O
→ CC(N)=O.CNCO: barrier 38.0 ± 0.6 kcal/mol   reaction energy -1.0 ± 0.6 kcal/mol
→ CNCOC(C)=O.N: barrier 43.3 ± 0.6 kcal/mol   reaction energy -6.2 ± 0.6 kcal/mol  (loss of ammonia)
→ CC(=N)O.CNCO: barrier 49.8 ± 0.6 kcal/mol   reaction energy 9.6 ± 0.6 kcal/mol
→ CNCOC(C)=N.O: barrier 51.8 ± 0.6 kcal/mol   reaction energy 6.5 ± 0.6 kcal/mol  (loss of water)

CC#CPNB(C)CC
→ CCB(C)NP1C=C1C: barrier 54.4 ± 0.6 kcal/mol   reaction energy -2.4 ± 0.6 kcal/mol
→ C=C=C=P.CCB(C)N: barrier 64.5 ± 0.7 kcal/mol   reaction energy 34.7 ± 0.6 kcal/mol
→ CCB1CC(C)C#[PH]N1: barrier 72.0 ± 2.1 kcal/mol   reaction energy 35.0 ± 0.6 kcal/mol
→ CB1N[PH]#C[C@@H](C)[C@H]1C: barrier 77.4 ± 0.6 kcal/mol   reaction energy 55.1 ± 0.7 kcal/mol
→ C#CC.CCB(C)N=P: barrier 84.9 ± 0.6 kcal/mol   reaction energy 39.5 ± 0.6 kcal/mol

N[C@@H]1CN2O[C@@H]12
→ NCCN=C=O: barrier 36.3 ± 2.0 kcal/mol   reaction energy -76.9 ± 0.4 kcal/mol
→ NC1C=[N+]([O-])C1: barrier 50.5 ± 2.0 kcal/mol   reaction energy -10.4 ± 0.4 kcal/mol  (ring opening)

OC(Cl)C(=C=CS)CS
→ Cl.O=CC(=C=CS)CS: barrier 30.4 ± 0.6 kcal/mol   reaction energy 7.9 ± 0.6 kcal/mol  (loss of hydrogen chloride)
→ O=CCl.SCC#CCS: barrier 43.9 ± 0.6 kcal/mol   reaction energy 15.2 ± 0.6 kcal/mol
→ Cl.O/C=C(\C#CS)CS: barrier 45.0 ± 0.7 kcal/mol   reaction energy 12.8 ± 0.6 kcal/mol  (loss of hydrogen chloride)
→ OC(Cl)/C(=C/C=S)CS: barrier 47.6 ± 0.6 kcal/mol   reaction energy -15.7 ± 0.6 kcal/mol  ([1,3] hydrogen shift)
→ C=S.OC(Cl)C#CCS: barrier 48.0 ± 0.6 kcal/mol   reaction energy 34.0 ± 0.6 kcal/mol
→ OC(Cl)/C(=C\C=S)CS: barrier 48.9 ± 0.6 kcal/mol   reaction energy -15.5 ± 0.6 kcal/mol  ([1,3] hydrogen shift)